Computed activation energies (electronic energies, gas phase; from a machine-learned potential, ±3 kJ/mol)

# CC1C[BH2-][NH+]2CC12C

| product | barrier (kJ/mol) |
|---|---|
| C=C1CNBCC1C.[H][H] | 191 |
| CC1CBNC1(C)C | 256 |